Addition, calculated barrier (gas phase, electronic energies; relative to separate molecules; closed-shell steps only; ±0.8 kcal/mol)

(barrier; kcal/mol)
C=C(Cl)C(C)=O.C=C=C1SC1=S>>C=C(Cl)C(=C)OC/C=C1/SC1=S  38.5
CN(C)c1ccccn1.[SiH4]>>CN(C)C1=CC([SiH3])C=CN1  59.7
CBC.c1ccncc1>>CB(C)C1C=CCN=C1  34.5
COC(=S)CBr.SC1=COC1>>CO[C@](S)(CBr)[C@H]1OCC1=S  24.3
ClCc1ccccn1.S>>SC1C=CCC(CCl)=N1  46.3
BO.c1ccc(-c2cccs2)nc1>>OBC1(c2cccs2)C=CCC=N1  44.9
CC/C=C\F.O/C(F)=C/F>>CCC(CF)O/C(F)=C/F  46.9
C=CC=C.CSc1ccccn1>>C=C=CC[C@H]1C=CC=N[C@@H]1SC  64.4
CBC.N#Cc1ccccn1>>CB(C)C1C=NC(C#N)=CC1  21.6
C=P(C)(C)C.CSc1ccccn1>>C=P(C)(C)C[C@H]1C=C[C@H](SC)N=C1  77.8
C=Cc1ccccn1.C=P>>C=PC(C)c1ccccn1  33.4
[SiH4].c1ccc(Cc2ccccn2)cc1>>[SiH3]C1(Cc2ccccc2)C=CCC=N1  44.8
CC(=O)Cc1ccccn1.Cl>>CC(=O)CC1=NC(Cl)C=CC1  41.0
C=C(C)c1ccccn1.S>>C=C(C)C1=CC(S)CC=N1  55.4
CP1COC1.O=C(O)C#CO>>CP1COC1C(O)=C=C(O)O  58.9
Cc1ccccn1.[N-]=[N+]=N>>Cc1cccc[n+]1[N-]N=N  29.2
C1=CCC=C1.FCc1ccccn1>>FCc1cc(C2C=CCC2)ccn1  46.1
COCc1ccccn1.[SiH4]>>COCC1=NCC=CC1[SiH3]  41.9
CC(C)c1ccccn1.[SiH4]>>CC(C)C1=NC([SiH3])C=CC1  44.5
BO.c1ccncc1>>BOC1CC=CC=N1  64.0
CC(=O)Cc1ccccn1.Cl>>CC(=O)C[C@H]1C=C[C@H](Cl)C=N1  49.6
CCO.CP(C)c1ccccn1>>CCOC1C=NC(P(C)C)=CC1  71.2
BO.CC(C)c1ccccn1>>BO[C@H]1C=CC=N[C@@H]1C(C)C  70.6
C#CCc1ccccn1.O=CO>>C=C(Cc1ccccn1)OC=O  46.8
OB(O)c1ccccn1.[SiH4]>>OB(O)C1=CCC=CN1[SiH3]  51.6